Computed activation energies (electronic energies, gas phase; relative to separate molecules; closed-shell steps only; machine-learned potential, ±2 kJ/mol)

B[C:1]#[CH:2].CCS[OH:3] → B/[CH:1]=[CH:2]/[O:3]SCC (addition): broken O3-H4; formed C1-H4, C2-O3; barrier 170 kJ/mol

N/[C:3](=C/[PH2:4])CF.O=C(Cl)C[CH:2]=[CH2:1] → N[C:3](C=[PH:4])(CF)[CH2:1][CH2:2]CC(=O)Cl (addition): broken P4-H5; formed C1-C3, C2-H5; barrier 123 kJ/mol

FC/C([NH2:3])=[CH:4]\P.O=C(Cl)C[CH:2]=[CH2:1] → O=C(Cl)C[CH2:2][CH2:1][CH:4](P)C(CF)=[NH:3] (addition): broken N3-H5; formed C1-C4, C2-H5; barrier 131 kJ/mol

C/N=C1\SN=[CH:2][CH2:1]1 → C[N-]C1=[CH:1][CH2:2]N=[S+]1 ([1,2] hydrogen shift): broken C1-H3; formed C2-H3; barrier 236 kJ/mol

C/N=C1/[CH2:1]C=N[S:2]1 → C/N=c1/[cH:1]c[n-][sH+:2]1 (hydrogen shift): broken C1-H3; formed S2-H3; barrier 241 kJ/mol

C/[N:1]=C1\SN=C[CH2:2]1 → C[NH:1]c1snc[cH:2]1 ([1,3] hydrogen shift): broken C2-H3; formed N1-H3; barrier 268 kJ/mol

C/N=C1/C[CH:1]=[N:2]S1 → C/N=C1/C[C:1][NH:2]S1 ([1,2] hydrogen shift): broken C1-H3; formed N2-H3; barrier 321 kJ/mol

C/N=C1\SN=[CH:2][CH2:1]1 → C/N=C(\S[N+]#[C-:2])[CH3:1] (rearrangement): broken C1-C2, C2-H3; formed C1-H3; barrier 359 kJ/mol

O=[C:1]1[CH2:2][C:3]1=C=[C:4]=CF → O=[C:1]=[CH:2][C:3]#C/[CH:4]=C/F (rearrangement): broken C1-C3, C2-H5; formed C4-H5; barrier 273 kJ/mol